Loss of hydroxide, calculated (gas phase, no zero-point energy; products in contact; ±0.03 eV)

barrier, reaction energy in eV
C=C(C)CC[N+](C)(C)[O-] | C=C(C)CC[N+](=C)C.[OH-] | 1.84 | 0.78
C#CCCC[N+](C)(C)[O-] | C#CCCC[N+](=C)C.[OH-] | 1.87 | 0.82
C[N+](C)([O-])CCCl | C=[N+](C)CCCl.[OH-] | 1.88 | 0.81
C[N+](C)([O-])CCC=O | C=[N+](C)CCC=O.[OH-] | 1.92 | 0.89
C[N+](C)([O-])CCO | C=[N+](C)CCO.[OH-] | 2.17 | 1.08
C[N+](C)([O-])CCB(O)O | C=[N+](C)CCB(O)O.[OH-] | 2.21 | 1.17